Hydrogen shift, calculated reaction energy and barrier (gas phase, no zero-point energy; closed-shell steps only)

reaction energy, barrier in kcal/mol
[OH+]=CCc1ccco1>>O=CCC1=[O+]CC=C1  -7.6 ± 0.3  31.6 ± 0.3
CC1=CNNC(N)(N)C1>>CC1=CN[NH2+]C(N)(N)[CH-]1  +50.9 ± 0.6  69.8 ± 0.6
N=C1CNC(N)=C1F>>[NH-]C1=CNC(=[NH2+])C1F  +35.8 ± 0.6  70.7 ± 0.7
C[C@H]1NCC[C@@]1(C)F>>C[C@H]1[NH2+]C[CH-][C@@]1(C)F  +62.6 ± 0.6  71.6 ± 0.6
C/C=C/C1=CCC(F)O1>>C/C=C/[C-]1CCC(F)=[O+]1  +49.5 ± 2.1  72.9 ± 0.6
Nc1ccc(CC(=[OH+])F)cc1>>N=C1C=CC(CC(=[OH+])F)=CC1  +37.4 ± 0.8  84.6 ± 0.8